Calculated reaction energies (gas phase, electronic energies; products apart; from a machine-learned potential, ±3 kJ/mol)

Start: CSN[C@@H]([C@H](P)Cl)N(C)C

| product | reaction energy (kJ/mol) | kind |
|---|---|---|
| CNC.CS/N=C/C(P)Cl | 49 | loss of dimethylamine |
| CSNC(C=P)N(C)C.Cl | 56 | loss of hydrogen chloride |